Computed reactions, easiest found (gas phase, no zero-point energy; reactants and products apart; from a machine-learned potential, ±0.5 kcal/mol)

From CO.S=C=NCBr

| product | reaction energy (kcal/mol) | barrier (kcal/mol) |
|---|---|---|
| COC(=S)NCBr | -23.8 | 30.2 |
| C=O.S/C=N/CBr | 13.5 | 43.7 |
| OC/C(S)=N\CBr | -5.9 | 76.4 |

* * *

From CO.S=C=NCCl

| product | reaction energy (kcal/mol) | barrier (kcal/mol) |
|---|---|---|
| CO/C(S)=N/CCl | -10.2 | 29.5 |
| COC(=S)NCCl | -23.6 | 30.3 |
| CO/C(S)=N\CCl | -4.9 | 36.4 |
| COCN=C=S.Cl | -3.3 | 40.9 |

* * *

From CN=C=S.CN=[N+]=[N-]

| product | reaction energy (kcal/mol) | barrier (kcal/mol) |
|---|---|---|
| Cn1nnn(C)c1=S | -33.3 | 21.6 |
| C/N=c1/snnn1C | -9.8 | 25.7 |
| Cn1nnc(=S)n1C | -7.0 | 40.6 |

* * *

From CN=[N+]=[N-].COCCN=C=S

| product | reaction energy (kcal/mol) | barrier (kcal/mol) |
|---|---|---|
| COCCn1nnn(C)c1=S | -33.7 | 24.6 |
| COCC/N=c1\nnn(C)s1 | -5.0 | 30.7 |
| C/N=N/N(C)OCCN=C=S | 17.0 | 94.1 |